Calculated relative energies of isomers, eV (gas phase, electronic energies; best shapes found; from a machine-learned potential, ±0.03 eV)

C=NNC(=S)CC < CCC(=S)/N=N/C < CCC1=NN(C)S1 < C/C=C1/SN1NC
0.00, 0.62, 0.79, 1.59

C/C(N)=C1\C(=C/F)C1C=O < C=C(N)C(=C=CF)/C=C/O < C/C(N)=C(C#CF)/C=C/O < CC(=N)/C(C#CF)=C\CO < CC(=N)[C@]1(C#CF)C[C@H]1O
0.00, 0.07, 0.48, 0.63, 1.00

CC(=O)C(C)(N)C#N < C=C(O)C(C)(N)C#N < C[C@]1(O)N[C@]1(C)C#N < C[C@]1(O)C[C@@]1(N)C#N
0.00, 0.38, 0.74, 0.82

CS(=O)CC(N)C#N < [CH2-][S+]1CC(N)C(=N)O1 < C[S+](O)[CH-]C(N)C#N < [CH2-][S+](O)CC(N)C#N
0.00, 0.78, 1.23, 1.26

N#CC(N)(F)Cc1ccc(N)cc1 < N#C[C@]1(F)C[C@H]2C=CC(N)=C[C@@H]2N1 < N#CC(N)(F)CC1=CCC(=N)C=C1 < C=C1C=CC(N)=CC1N=C=C(N)F
0.00, 1.32, 1.35, 3.13

C/C=C(/C(=O)O)C(=O)Br < CC(Br)C(=C=O)C(=O)O < C/C(Br)=C(\C=O)C(=O)O < O=C[C@]1(C(=O)O)C[C@@H]1Br
0.00, 0.08, 0.48, 0.71